Calculated reaction path (electronic energies, gas phase; machine-learned potential, ±0.02 eV)

CC1=C(Br)C2NN=C12 → C/C(C#N)=C(\Br)C=N

13
reactant, positions in Å
C 0.87 -1.51 1.36
C 0.27 -0.36 0.65
C 0.74 0.70 -0.04
Br 2.47 1.30 -0.40
C -0.61 1.25 -0.49
N -1.21 0.63 -1.68
N -1.65 -0.50 -0.98
C -1.10 -0.01 0.17
H 1.96 -1.42 1.39
H 0.61 -2.44 0.84
H 0.49 -1.58 2.37
H -0.88 2.27 -0.26
H -1.88 1.11 -2.27

13
transition state, 1.10 eV above the reactant
C 0.86 -1.47 1.43
C 0.29 -0.39 0.61
C 0.77 0.66 -0.11
Br 2.50 1.25 -0.42
C -0.58 1.16 -0.63
N -1.03 0.85 -2.01
N -1.88 -0.75 -0.75
C -1.04 -0.11 -0.03
H 1.94 -1.35 1.51
H 0.64 -2.44 0.99
H 0.44 -1.45 2.44
H -0.91 2.11 -0.22
H -1.91 1.36 -2.14

13
product, -3.67 eV relative to the reactant
C 0.86 -1.52 1.27
C 0.02 -0.57 0.48
C 0.46 0.44 -0.30
Br 2.29 0.81 -0.47
C -0.46 1.32 -1.05
N -0.02 2.26 -1.78
N -2.53 -1.03 0.67
C -1.40 -0.80 0.56
H 1.90 -1.22 1.26
H 0.77 -2.53 0.86
H 0.51 -1.56 2.30
H -1.51 1.08 -0.92
H -0.80 2.75 -2.22

Bond lengths, start to saddle to product (Å; atoms in order): C5–C8 1.51, 1.48, 2.82; N6–N7 1.39, 2.20, 4.80


O=CC(/C=C\C(=O)O)C1CCC1 → O=C[C@@]1(C2CCC2)C[C@@H]1C(=O)O

24
reactant, positions in Å
C 0.46 1.60 -2.02
C 0.92 0.44 -1.52
C 0.20 -0.61 -0.72
C -1.13 -1.04 -1.32
O -1.33 -1.16 -2.50
C -0.90 2.15 -1.96
O -1.27 3.07 -2.64
O -1.72 1.54 -1.07
C 0.09 -0.24 0.76
C 1.40 -0.15 1.57
C 0.66 -0.80 2.76
C -0.39 -1.33 1.75
H 1.14 2.23 -2.58
H 1.97 0.24 -1.70
H 0.81 -1.52 -0.77
H -1.91 -1.30 -0.58
H -2.58 1.98 -1.17
H -0.50 0.66 0.87
H 1.84 0.84 1.71
H 2.16 -0.82 1.16
H 1.20 -1.53 3.35
H 0.23 -0.05 3.41
H -0.12 -2.33 1.39
H -1.43 -1.33 2.05

24
transition state, 2.64 eV above the reactant
C 0.43 1.41 -2.31
C 0.63 0.75 -1.07
C -0.32 0.02 -0.23
C -1.45 -0.70 -0.78
O -1.74 -0.75 -1.97
C -0.85 1.78 -2.91
O -1.01 2.01 -4.08
O -1.83 1.97 -1.99
C 0.02 -0.14 1.22
C 1.49 -0.28 1.67
C 0.99 -1.20 2.80
C -0.28 -1.46 1.97
H 1.30 1.67 -2.89
H 1.57 1.00 -0.57
H 0.78 -0.41 -1.26
H -2.04 -1.26 -0.04
H -2.61 2.20 -2.50
H -0.43 0.69 1.77
H 2.03 0.63 1.94
H 2.08 -0.84 0.94
H 1.61 -2.05 3.07
H 0.77 -0.63 3.70
H -0.14 -2.32 1.31
H -1.23 -1.55 2.49

24
product, 0.01 eV relative to the reactant
C 0.16 0.89 -1.83
C 1.34 0.11 -1.38
C -0.02 -0.32 -0.90
C -0.62 -1.47 -1.65
O -0.31 -1.77 -2.78
C -0.14 2.25 -1.32
O -0.93 3.00 -1.83
O 0.57 2.59 -0.22
C -0.44 -0.18 0.55
C 0.60 0.07 1.66
C -0.24 -0.83 2.59
C -0.86 -1.46 1.32
H -0.20 0.74 -2.84
H 1.98 0.57 -0.64
H 1.81 -0.52 -2.12
H -1.39 -2.04 -1.11
H 0.27 3.48 0.01
H -1.24 0.56 0.65
H 0.80 1.09 1.96
H 1.54 -0.43 1.41
H 0.27 -1.49 3.28
H -0.98 -0.25 3.13
H -0.27 -2.31 0.99
H -1.91 -1.73 1.33

Changing bonds at start, saddle and product (Å; atoms numbered as listed): C3–H15 1.10, 1.56, 2.21; C1–C3 2.57, 2.61, 1.54; C2–H15 2.10, 1.18, 1.08